Calculated start, saddle point and product (gas phase, no zero-point energy; from a machine-learned potential, ±3 kJ/mol)

C/C=C1/C=CCC(N)O1 → CCC(=O)/C=C\CC=N

20
reactant, positions in Å
C 2.0 -1.5 1.7
C 1.0 -1.6 0.5
C 0.1 -0.7 0.2
C -0.8 -0.9 -0.9
C -1.7 -0.0 -1.3
C -1.8 1.3 -0.5
C -0.5 1.6 0.1
N 0.5 2.0 -0.9
O -0.0 0.4 0.9
H 1.8 -2.2 2.5
H 1.9 -0.5 2.1
H 3.0 -1.6 1.3
H 1.0 -2.6 -0.0
H -0.7 -1.9 -1.5
H -2.4 -0.2 -2.1
H -2.1 2.1 -1.2
H -2.6 1.2 0.2
H -0.5 2.4 0.9
H 0.6 1.3 -1.6
H 1.4 2.2 -0.5

20
transition state, 183 kJ/mol above the reactant
C 2.2 -1.0 1.2
C 1.1 -1.2 0.2
C -0.3 -0.9 0.5
C -1.2 -1.1 -0.6
C -1.9 -0.1 -1.1
C -1.7 1.3 -0.6
C -0.4 1.6 0.0
N 0.8 1.4 -0.6
O -0.6 -0.1 1.4
H 2.4 -1.9 1.8
H 1.9 -0.2 1.9
H 3.1 -0.7 0.7
H 1.3 -1.9 -0.6
H -1.4 -2.1 -1.1
H -2.6 -0.2 -1.9
H -1.8 2.0 -1.5
H -2.5 1.6 0.0
H -0.4 2.3 0.9
H 1.0 0.1 -0.6
H 1.5 1.7 -0.0

20
product, 31 kJ/mol relative to the reactant
C 1.9 -2.1 1.6
C 1.2 -1.9 0.2
C 0.2 -0.7 0.2
C -0.5 -0.5 -1.1
C -1.4 0.4 -1.3
C -1.8 1.5 -0.3
C -1.0 2.7 -0.3
N 0.0 2.8 -1.1
O 0.1 -0.0 1.2
H 1.2 -2.2 2.4
H 2.5 -1.2 1.8
H 2.6 -2.9 1.5
H 0.7 -2.8 -0.0
H -0.2 -1.2 -1.9
H -1.8 0.5 -2.3
H -2.8 1.8 -0.6
H -1.9 1.1 0.7
H -1.2 3.4 0.5
H 1.9 -1.7 -0.6
H 0.5 3.7 -0.9

Changing bonds at start, saddle and product (Å; atoms numbered as listed): C7–O9 1.45, 2.18, 3.27; N8–H19 1.01, 1.24, 4.97; C2–H19 3.69, 1.51, 1.09


C[C@H]1NC[C@@H](S)[C@H](S)O1 → C[C@H](O)NC[C@@H](S)C=S

20
reactant, positions in Å
C 2.2 -1.3 0.3
C 0.7 -0.9 0.2
N 0.4 -0.1 1.3
C -1.0 0.4 1.2
C -1.2 1.1 -0.1
S -0.3 2.7 -0.1
C -0.7 0.3 -1.3
S -2.0 -1.1 -1.6
O 0.6 -0.2 -1.0
H 2.8 -0.4 0.3
H 2.4 -1.9 -0.6
H 2.4 -1.9 1.2
H 0.1 -1.8 0.2
H 1.0 0.7 1.4
H -1.7 -0.5 1.2
H -1.3 1.0 2.1
H -2.3 1.4 -0.3
H -1.0 3.3 0.7
H -0.7 0.9 -2.2
H -1.4 -1.5 -2.7

20
transition state, 164 kJ/mol above the reactant
C 2.1 -1.5 0.2
C 0.6 -1.0 0.2
N 0.3 -0.1 1.2
C -1.0 0.4 1.2
C -1.3 1.2 -0.1
S -0.3 2.7 -0.1
C -0.9 0.4 -1.3
S -2.0 -0.9 -1.8
O 0.4 -0.4 -1.2
H 2.7 -0.6 0.1
H 2.2 -2.1 -0.7
H 2.3 -2.0 1.1
H -0.1 -1.8 0.2
H 1.0 0.7 1.3
H -1.7 -0.5 1.2
H -1.2 1.0 2.1
H -2.3 1.5 -0.2
H -0.8 3.3 1.0
H -0.7 1.1 -2.2
H -0.3 -1.2 -1.7

20
product, 66 kJ/mol relative to the reactant
C 2.1 -1.6 0.4
C 0.8 -1.0 0.1
N 0.3 -0.2 1.2
C -1.0 0.3 1.1
C -1.4 1.2 -0.1
S -0.2 2.6 -0.3
C -1.7 0.5 -1.4
S -2.6 -0.8 -1.5
O 0.9 -0.2 -1.1
H 2.9 -0.8 0.6
H 2.5 -2.2 -0.4
H 2.0 -2.2 1.3
H 0.0 -1.8 -0.1
H 1.0 0.6 1.3
H -1.7 -0.6 1.1
H -1.2 0.8 2.0
H -2.3 1.7 0.2
H -1.0 3.6 0.2
H -1.3 1.0 -2.3
H 1.0 -0.8 -1.9

Changing bonds at start, saddle and product (Å; atoms numbered as listed): C7–O9 1.40, 1.53, 2.70; S8–H20 1.34, 1.73, 3.63; O9–H20 2.86, 1.18, 0.96